Lowest calculated barriers found (electronic energies, gas phase; products apart; from a machine-learned potential, ±0.8 kcal/mol)

From C=C1[C@@H](N)[C@@H]1NC

| product | barrier (kcal/mol) | reaction energy (kcal/mol) |
|---|---|---|
| C=CC(N)/C=N/C | 48.3 | -25.7 |
| C=N.CC1=CC1N | 54.8 | +24.4 |

* * *

From C=N[C@@]1(F)OC(=C)[C@@]1(C)CC

| product | barrier (kcal/mol) | reaction energy (kcal/mol) |
|---|---|---|
| CCC1(C)C(=O)CCN=C1F | 43.9 | -35.4 |
| C=C(O/C(F)=N\C)/C(C)=C\C | 47.2 | +1.2 |
| C=C=O.C=N/C(F)=C(/C)CC | 50.3 | +14.7 |
| CC/C(C)=C1\CCN=C(F)O1 | 51.1 | -22.9 |
| C=C(CC)C(=C)O/C(F)=N/C | 63.9 | -0.2 |
| C=NC(=O)C(C)(CC)C(=C)F | 76.5 | -9.8 |